Isomers by computed energy, kJ/mol (electronic energies, gas phase; best shapes found)

| isomer | energy |
|---|---|
| C=CCOC(C=O)CNC | 0 |
| C=CCO[C@@H]1CN(C)[C@@H]1O | 30 ± 3 |
| C=CC[OH+][CH-]CN(C)C=O | 212 ± 3 |

---

| isomer | energy |
|---|---|
| OCC1=NOCC1 | 0 |
| C=C/C(CO)=N\O | 35 ± 2 |
| C=C/C(CO)=N/O | 36 ± 2 |
| C/C=C(/CO)N=O | 92 ± 2 |
| CCC1(N=O)CO1 | 146 ± 2 |

---

| isomer | energy |
|---|---|
| C=C=CC=C(C)C | 0 |
| C#CC1CC1(C)C | 40 ± 1 |
| C=C(C)C1C=C1C | 84 ± 1 |
| C=C1[C@@H]2[C@@H]1C2(C)C | 87 ± 1 |
| CC1=C2C1C2(C)C | 170 ± 1 |

---

| isomer | energy |
|---|---|
| CCC1(N)CCSC1 | 0 |
| CC1(CN)CCSC1 | 8 ± 2 |
| CCC(C)(C=S)CN | 82 ± 2 |
| C=CC(C)(CN)CS | 91 ± 2 |